Calculated reactions, lowest barriers found (electronic energies, gas phase; reactants and products apart; closed-shell steps only)

**C=C(C1=CC1)C(N)(O)O**

| product | barrier (kcal/mol) | reaction energy (kcal/mol) |
|---|---|---|
| C=C(C(=O)O)C1=CC1.N | 35.9 ± 0.6 | -3.8 ± 0.6 |
| C=C(C(N)=O)C1=CC1.O | 36.5 ± 0.6 | -5.6 ± 0.6 |
| C=C(C(=N)O)C1=CC1.O | 49.7 ± 0.7 | 5.5 ± 0.6 |
| CC(=C1C=C1)C(N)(O)O | 67.1 ± 0.6 | 6.4 ± 0.6 |
| C=CC1=CC1.NC(=O)O | 67.4 ± 0.6 | -8.6 ± 0.6 |
| NC(O)(O)C1=C2CC2C1 | 70.8 ± 0.6 | 29.3 ± 0.7 |
| CC1(C2=CC2)NC1(O)O | 75.5 ± 0.6 | 16.2 ± 0.6 |

**C=N/C(=C/OCO)CC**

| product | barrier (kcal/mol) | reaction energy (kcal/mol) |
|---|---|---|
| CCC1=NCC1OCO | 31.2 ± 0.6 | -0.6 ± 0.6 |
| C=N/C(=C/O)CC.C=O | 47.4 ± 0.6 | 12.5 ± 0.6 |
| C=C.CN=C=COCO | 66.1 ± 0.6 | 40.3 ± 0.6 |
| C=NC(C=O)(CC)CO | 66.9 ± 0.7 | -11.6 ± 0.6 |

**CC1=CSC(O)CC1**

| product | barrier (kcal/mol) | reaction energy (kcal/mol) |
|---|---|---|
| CC(C=S)CCC=O | 42.7 ± 0.6 | 13.8 ± 0.6 |
| C=C(C)C=S.C=CO | 53.7 ± 0.6 | 40.2 ± 0.6 |
| C/C(=C/S)CCC=O | 53.9 ± 0.6 | 13.0 ± 0.6 |
| C[C@@]1(C=S)CC[C@H]1O | 56.8 ± 0.6 | 23.8 ± 0.6 |
| C/C(=C/S)C/C=C/O | 64.9 ± 0.6 | 21.2 ± 0.6 |
| C[C@@H]1[C]S[C@H](O)CC1 | 70.4 ± 0.6 | 49.1 ± 0.6 |
| CC(C=S)C/C=C/O | 72.8 ± 0.6 | 22.7 ± 0.6 |
| C/C(C=S)=C/CCO | 83.9 ± 0.6 | 19.6 ± 0.6 |
| CC/C(C)=C\SC=O | 91.2 ± 0.6 | 6.3 ± 0.6 |

**C=C(C)N/C(C)=C/Cl**

| product | barrier (kcal/mol) | reaction energy (kcal/mol) |
|---|---|---|
| C=C(C)/N=C(\C)CCl | 57.4 ± 0.6 | -4.2 ± 0.6 |
| C=C1N[C@@H](C)C[C@@H]1Cl | 75.8 ± 2.1 | -16.3 ± 0.6 |

**OCC#CN1CC1CS**

| product | barrier (kcal/mol) | reaction energy (kcal/mol) |
|---|---|---|
| OCC=C=NC/C=C\S | 29.5 ± 0.7 | -25.1 ± 0.6 |
| OCC=C=NC/C=C/S | 30.6 ± 0.6 | -23.9 ± 0.6 |
| OC[C@@H]1[C]N2C[C@H]2CS1 | 43.1 ± 0.7 | 7.2 ± 0.6 |
| OC[C@@H]1[C]N2C[C@@H]2CS1 | 45.3 ± 2.1 | 5.7 ± 0.6 |
| OC=C=C=NCCCS | 64.6 ± 2.1 | -19.1 ± 0.6 |
| CC(CS)N=C=C=CO | 67.5 ± 0.7 | -22.5 ± 0.6 |

**Br[C@@]12C=C[C@@H]1S2.CSc1coso[nH]1**

| product | barrier (kcal/mol) | reaction energy (kcal/mol) |
|---|---|---|
| CSC1=NOSO[C@@H]1[C@H]1C=C(Br)[C@H]1S | 24.9 ± 1.0 | -51.4 ± 1.0 |